Computed reactions and barriers (gas phase, electronic energies; relative to separate molecules; from a machine-learned potential, ±2 kJ/mol)

reactant: CSC=[C:1]=[O:2].O[NH2:3]
product: CS/C=[C:1](\[OH:2])[NH:3]O
bonds: broken N3–H4; formed C1–N3, O2–H4
barrier: 102 kJ/mol
reaction energy: -87 kJ/mol

reactant: CS[CH:1]=[C:2]=O.N[OH:3]
product: CS[CH2:1][C:2](=O)[O:3]N
bonds: broken O3–H4; formed C1–H4, C2–O3
barrier: 161 kJ/mol
reaction energy: -158 kJ/mol

reactant: O=[C:2]=[CH:1]Cc1ccccc1.O[NH2:3]
product: O=[C:2]([CH2:1]Cc1ccccc1)[NH:3]O
bonds: broken N3–H4; formed C1–H4, C2–N3
barrier: 165 kJ/mol
reaction energy: -174 kJ/mol